Calculated reactions (electronic energies, gas phase; closed-shell steps only)

Start: CC1=CC=C=NC=C1

| product | barrier (eV) | kind |
|---|---|---|
| CC1=CC2N=C2C=C1 | 0.51 ± 0.03 | ring closure (ring of 3) |
| CC1=CC=NC2=CC12 | 0.84 ± 0.02 | ring closure (ring of 3) |
| CC12C=CN=C1C=C2 | 1.79 ± 0.02 | ring closure (ring of 4) |
| CC1=CC=C2N=CC12 | 2.10 ± 0.02 | ring closure (ring of 4) |

---

Start: CNOCN

| product | barrier (eV) | kind |
|---|---|---|
| C=N.C=O.N | 2.43 ± 0.02 |  |
| C=N.CNO | 2.48 ± 0.02 |  |
| C=[NH2+].CN[O-] | 2.50 ± 0.09 | dissociation |
| C=N.NCO | 2.62 ± 0.02 |  |

---

Start: CC(=S)NO

| product | barrier (eV) | kind |
|---|---|---|
| C/C(S)=N\O | 1.55 ± 0.02 | [1,3] hydrogen shift |
| CC(S)N=O | 2.30 ± 0.02 |  |
| CC1(O)NS1 | 2.63 ± 0.09 |  |
| C=C(S)NO | 2.80 ± 0.02 | [1,3] hydrogen shift |